Reactions found by calculation (gas phase, no zero-point energy; relative to separate molecules; products in contact; from a machine-learned potential, ±1 kcal/mol)

C[S+](C)[CH2-:2].O=C1C=C(CC[OH:1])C(=O)O1>>C[S+](C)[CH3:2].O=C1C=C(CC[O-:1])C(=O)O1
broken O1–H3; formed H3–C2
reaction energy -9 kcal/mol, barrier 1 kcal/mol